Computed reactions and their energies (electronic energies, gas phase; relative to the pair in contact; from a machine-learned potential, ±0.5 kcal/mol)

reaction, reaction energy (kcal/mol)
CC#[O+].O=CCCl >> CC(=[OH+])O/C=C/Cl  -5.3
CC#[O+].O=CCCl >> CC1=[O+]C(Cl)CO1  -21.6
CC#[O+].O=CCCl >> CC1=[O+]CC(Cl)O1  -21.6
CC#[O+].O=CCCl >> C/C(Cl)=[O+]/CC=O  2.5
CC#[O+].CC(=O)OCC=O >> CC(=O)OC1COC(C)=[O+]1  -23.3
CC#[O+].CC(=O)OCC=O >> CC(=O)/[O+]=C(\C)OCC=O  -3.5